Computed reactant, transition state and product (gas phase, electronic energies; ±0.6 kcal/mol)

CC[C@H]1SB[C@@H](O)[C@H]1C → CCC1=[S+][BH2-][C@@H](O)[C@H]1C (hydrogen shift)

Reactant (Å):
C 2.404 -1.195 1.514
C 1.006 -1.237 0.914
C 0.501 0.134 0.497
S 1.521 0.852 -0.868
B 0.183 1.802 -1.515
C -1.107 1.582 -0.630
O -2.320 1.778 -1.345
C -0.957 0.195 0.021
C -1.327 -0.924 -0.942
H 2.440 -0.516 2.368
H 2.711 -2.181 1.859
H 3.135 -0.851 0.784
H 0.303 -1.640 1.648
H 0.989 -1.912 0.057
H 0.622 0.821 1.340
H 0.299 2.512 -2.456
H -1.026 2.330 0.178
H -3.046 1.778 -0.719
H -1.599 0.124 0.907
H -0.635 -0.964 -1.783
H -2.325 -0.761 -1.342
H -1.310 -1.892 -0.442

Transition state (Å), 54.4 kcal/mol above it:
C 2.567 -0.541 1.400
C 1.104 -0.883 1.189
C 0.454 -0.229 0.008
S 1.275 0.168 -1.415
B 0.308 1.681 -0.442
C -1.230 1.299 -0.650
O -1.671 1.381 -1.995
C -1.070 -0.151 -0.088
C -1.662 -1.265 -0.933
H 2.689 0.537 1.512
H 2.941 -1.026 2.299
H 3.172 -0.857 0.555
H 0.514 -0.650 2.077
H 0.985 -1.958 1.013
H 0.523 1.457 0.764
H 1.002 2.613 -0.725
H -1.900 1.868 0.001
H -2.615 1.208 -2.020
H -1.472 -0.194 0.927
H -1.291 -1.198 -1.953
H -2.748 -1.181 -0.953
H -1.412 -2.245 -0.526

Product (Å), at 27.5 kcal/mol:
C 2.540 -1.687 0.547
C 1.047 -1.425 0.613
C 0.598 -0.061 0.210
S 1.611 1.094 -0.337
B 0.210 2.481 -0.529
C -1.073 1.515 -0.647
O -1.198 1.023 -1.988
C -0.848 0.347 0.328
C -1.838 -0.805 0.204
H 3.088 -1.007 1.196
H 2.753 -2.706 0.859
H 2.914 -1.553 -0.467
H 0.664 -1.598 1.625
H 0.503 -2.134 -0.019
H 0.265 3.067 0.527
H 0.492 3.141 -1.487
H -1.991 2.039 -0.358
H -2.053 0.598 -2.081
H -0.929 0.778 1.337
H -1.748 -1.295 -0.766
H -2.853 -0.422 0.302
H -1.694 -1.558 0.977

Bond lengths, start to saddle to product (Å; atoms in order): C3-H15 1.09, 1.85, 3.16; B5-H15 3.05, 1.25, 1.21